Calculated barriers (electronic energies, gas phase; relative to separate molecules)

reaction, barrier (kcal/mol)
CN1OCC1=O.OC1CON1>>CNOCC(=O)OC1CON1,31.5 ± 0.8
CN1OCC1=O.OC1CON1>>CN1OCC1=O.NOCC=O,50.6 ± 0.8
C=CNC(C)(C)C=N>>C=C(C)C=N.CC=N,52.6 ± 0.6
C=CNC(C)(C)C=N>>C=CN1C(N)C1(C)C,53.1 ± 2.1
C=C1C[C@@H](O)[C@]1(Cl)CC>>C=C1CC(O)/C1=C/C.Cl,44.7 ± 0.6
C=C1C[C@@H](O)[C@]1(Cl)CC>>C=C1C=CC1(Cl)CC.O,68.4 ± 0.6
C=C1C[C@@H](O)[C@]1(Cl)CC>>C=C(CC=O)C(Cl)CC,79.3 ± 0.6
C=C1C[C@@H](O)[C@]1(Cl)CC>>C=C(C)C(Cl)(C=O)CC,81.8 ± 0.6
FC1=C[C@@H]2CC[C@@]1(Cl)O2>>C=C.Fc1ccoc1Cl,42.3 ± 0.6
FC1=C[C@@H]2CC[C@@]1(Cl)O2>>F[C@]12C=CCC[C@@]1(Cl)O2,48.4 ± 0.6
FC1=C[C@@H]2CC[C@@]1(Cl)O2>>FC1=C(Cl)CC[C@@H]2O[C@H]12,55.1 ± 2.1
FC1=C[C@@H]2CC[C@@]1(Cl)O2>>F[C@@]12C=CO[C@]1(Cl)CC2,57.6 ± 2.1
FC1=C[C@@H]2CC[C@@]1(Cl)O2>>O=C(Cl)C1(F)C=CCC1,72.7 ± 0.7
FC1=C[C@@H]2CC[C@@]1(Cl)O2>>C=CC1CC(F)=C(Cl)O1,80.1 ± 0.6